Isomers by computed energy, kcal/mol (electronic energies, gas phase; best shapes found; ±0.5 kcal/mol)

C=N/C=N\B(O)OC  0
COB1N=CN(C)O1  20
[C-]#[N+]B(OC)ONC  41
C=NOB(N=C)OC  43
C/N=C/N1OB1OC  62

---

CC1CSCS1  0
C=C(C)SCS  18
C/C=C/SCS  19
C=CCSCS  22
[CH2-][S+]1SCC1C  44